Computed reactions, easiest found (gas phase, no zero-point energy; products apart; closed-shell steps only)

From CC(=O)NN(C)C
1. C/C(O)=N\N(C)C; reaction energy 0.37 ± 0.02 eV; barrier 1.79 ± 0.02 eV  ([1,3] hydrogen shift)
2. C=NC.CC(=N)O; reaction energy 0.20 ± 0.02 eV; barrier 2.40 ± 0.02 eV
3. C=C(O)NN(C)C; reaction energy 0.91 ± 0.02 eV; barrier 2.91 ± 0.02 eV  ([1,3] hydrogen shift)
4. CC(=N)ON(C)C; reaction energy 1.00 ± 0.02 eV; barrier 3.39 ± 0.09 eV  ([1,3] shift of a group)
5. C.CN(C)N=C=O; reaction energy 0.93 ± 0.02 eV; barrier 3.60 ± 0.02 eV  (loss of methane)

---

From C=C1CN(C)OC1N
1. C=C(C=[NH2+])CN(C)[O-]; reaction energy 1.46 ± 0.09 eV; barrier 2.08 ± 0.09 eV  (ring opening)
2. C=NOC(N)C(=C)C; reaction energy 0.06 ± 0.03 eV; barrier 2.49 ± 0.03 eV
3. C=NCC(=C)C(N)O; reaction energy -1.04 ± 0.02 eV; barrier 2.57 ± 0.02 eV
4. C=C(C=N)CN(C)O; reaction energy 0.34 ± 0.03 eV; barrier 2.59 ± 0.02 eV
5. C=C([C]N)C[NH+](C)[O-]; reaction energy 2.27 ± 0.03 eV; barrier 2.87 ± 0.02 eV
6. C=C1[CH-][NH+](C)OC1N; reaction energy 2.14 ± 0.02 eV; barrier 3.35 ± 0.02 eV  ([1,2] hydrogen shift)

---

From O=C1COCON1
1. OC1=NOCOC1; reaction energy 0.17 ± 0.02 eV; barrier 1.91 ± 0.02 eV  ([1,3] hydrogen shift)
2. N=C(O)COC=O; reaction energy -1.97 ± 0.02 eV; barrier 2.66 ± 0.02 eV
3. OC1=COCON1; reaction energy 0.94 ± 0.02 eV; barrier 3.14 ± 0.02 eV  ([1,3] hydrogen shift)
4. C=O.O=C1CON1; reaction energy 1.51 ± 0.02 eV; barrier 3.44 ± 0.09 eV  (loss of formaldehyde)
5. NOCOC=C=O; reaction energy 1.66 ± 0.02 eV; barrier 3.58 ± 0.02 eV